Ring closure (ring of 4), calculated barrier and reaction energy (gas phase, electronic energies; closed-shell steps only; machine-learned potential, ±0.6 kcal/mol)

barrier, reaction energy in kcal/mol
C=CC(=S)C(S)S | SC(S)C1=CCS1 | 30.6 | 2.5
NCC(=C=C[SiH3])/C=C/Br | NCC1=CC(Br)/C1=C\[SiH3] | 33.0 | -5.2
C=C(/N=C/[SiH2]O)OC | COC1=NC([SiH2]O)C1 | 35.0 | -3.1
C=C=C(C=C)C(N)=O | C=C1CC=C1C(N)=O | 35.5 | -3.0
C/C=C/C(=C=C(C)N)CC | CCC1=CC(C)/C1=C(\C)N | 36.6 | -6.2
C=C=NC(N)S | C=C1[N-]C(S)[NH2+]1 | 40.2 | 34.3
C=C(C)/C=C(\C)SC | CSC1(C)C=C(C)C1 | 41.0 | 7.7
C=C(F)/C(N)=C(/C)NN | CC1(NN)CC(F)=C1N | 44.3 | 6.2
C=CC(C)C(=C)/C=C/CO | C=C[C@@H](C)C1=C[C@@H](CO)C1 | 45.1 | 8.2
C=CC(=C)CNSC | CSNCC1=CCC1 | 45.7 | 9.6
C=CC1=C(C(=S)Cl)N(C)C1 | CN1CC2=CCC21C(=S)Cl | 60.0 | 41.0
O=C1C=NC=CCC1 | O=C1CC[C@@H]2C=N[C@@H]12 | 69.0 | 40.5